Calculated reactions, lowest barriers found (gas phase, no zero-point energy; relative to the pair in contact; products in contact; closed-shell steps only; from a machine-learned potential)

C=[N+]([O-])[O-].CN(C)/C=C/S
- C=[N+]([O-])O.CN(C)/C=C/[S-]: ΔE -3 ± 1 kcal/mol   activation energy 1 ± 1 kcal/mol  (hydrogen transfer between molecules)
- C=N[O-].CN(C)[C@@H]1O[C@H]1S: ΔE 2 ± 1 kcal/mol   activation energy 58 ± 1 kcal/mol
- C=[N+]([O-])O/C=C\N(C)C.[SH-]: ΔE 19 ± 1 kcal/mol   activation energy 65 ± 1 kcal/mol  (substitution at carbon)
- C=N[O-].CN(C)/C=C/[SH]=O: ΔE 11 ± 1 kcal/mol   activation energy 67 ± 1 kcal/mol  (substitution at oxygen)
- C=CN(C)C.O=[N+]([O-])C[S-]: ΔE -14 ± 1 kcal/mol   activation energy 83 ± 2 kcal/mol

C=[N+]([O-])[O-].NCCO
- NCCC[N+](=O)[O-].[OH-]: ΔE 12 ± 1 kcal/mol   activation energy 56 ± 1 kcal/mol  (substitution at carbon)
- C=[N+]([O-])OCC[O-].N: ΔE 37 ± 1 kcal/mol   activation energy 64 ± 1 kcal/mol
- C=N[O-].NCCOO: ΔE 41 ± 1 kcal/mol   activation energy 66 ± 1 kcal/mol
- O=[N+]([O-])CO.[CH2-]CN: ΔE 51 ± 2 kcal/mol   activation energy 77 ± 2 kcal/mol  (substitution at oxygen)
- NC[N+](=O)[O-].[CH2-]CO: ΔE 41 ± 1 kcal/mol   activation energy 77 ± 1 kcal/mol  (substitution at nitrogen)
- C=[N+]([O-])OCCN.[OH-]: ΔE 42 ± 1 kcal/mol   activation energy 89 ± 1 kcal/mol  (substitution at carbon)
- N.O=[N+]([O-])CCC[O-]: ΔE 11 ± 1 kcal/mol   activation energy 95 ± 1 kcal/mol
- N.[O-][N+]([O-])=CCCO: ΔE -3 ± 1 kcal/mol   activation energy 97 ± 2 kcal/mol

C=[N+]([O-])[O-].CSC(=O)C[Si](C)(C)C
- C=[N+]([O-])OC(=O)C[Si](C)(C)C.C[S-]: ΔE 14 ± 1 kcal/mol   activation energy 16 ± 1 kcal/mol  (substitution at carbon)
- C=[N+]([O-])OC.C[Si](C)(C)CC(=O)[S-]: ΔE 3 ± 1 kcal/mol   activation energy 69 ± 1 kcal/mol  (substitution at carbon)